Addition: 6 computed examples (gas phase, electronic energies; relative to separate molecules; closed-shell steps only; machine-learned potential, ±3 kJ/mol)

(reaction energy, barrier; kJ/mol)
- CCO.O=C=NCC1CO1 → CCO/C(O)=N\CC1CO1: -23, 164
- C=CO.O=C=NCC1CO1 → O=C=N[C@@H](CCO)[C@@H]1CO1: -86, 401
- CN(C)C.CN=C=O → CNC(=O)CN(C)C: -87, 294
- CC(=O)O.O=C=NCBr → CC(=O)O/C(O)=N\CBr: +12, 82
- F.O=C=NCc1ccc(C(F)(F)F)cc1 → O=C=NCC1(F)C=CC(C(F)(F)F)=CC1: +70, 251
- Nc1ccc(CN=C=O)cc1.O=CO → NC1=CCC(CN=C=O)(OC=O)C=C1: +81, 210